Calculated relative energies of isomers, kJ/mol (gas phase, no zero-point energy; best shapes found; machine-learned potential, ±3 kJ/mol)

CC1(C)COC(CF)(CS)C1 < CC(C)(CO)CC1(CF)CS1 < CC(C)(CO)C/C(=C/F)CS
0, 43, 51

---

CC(C)(CF)CCB=O < CC1(C)CCBOC1F < C=CBOC(F)C(C)C < BOC(F)C(C)(C)C=C
0, 19, 96, 148

---

C=C1C[C@H](CN)C[C@H]1F < C=C(CN)C/C(C)=C/F < C=C1C[C@](C)(CF)[C@H]1N < C[C@]12C[C@@]1(CN)C[C@H]2F < C=C1C[NH2+]C(C)([CH-]F)C1
0, 64, 69, 92, 294

---

CNC(=O)C/C=C/F < CNC(=O)[C@H]1C[C@@H]1F < CN/C(O)=C/C=C/F < C/N=C(/O)[C@H]1C[C@@H]1F < CN/C(O)=C1\CC1F
0, 18, 80, 81, 173

---

CC1(CCl)NCCO1 < C/C(CCl)=N\CCO < C/C(=C\Cl)NCCO
0, 32, 51

---

CCN(C=O)/C(C)=N\O < C=C(NO)N(C=O)CC < CCN1COC/C1=N\O < C=C1N(O)C(O)N1CC < C=C([N-]O)[NH+](C=O)CC
0, 56, 72, 139, 267